Computed reactant, transition state and product (gas phase, electronic energies; ±0.6 kcal/mol)

CC(C)(S)[Si]1(O)CC1 → CC[Si]1(O)SC1(C)C

Reactant (Å):
C 2.062 0.399 -0.138
C 0.719 0.268 0.576
C 0.465 1.498 1.451
S 0.731 -1.162 1.718
Si -0.689 0.040 -0.635
O -0.596 1.302 -1.678
C -1.341 -1.581 -1.159
C -2.281 -0.723 -0.196
H 2.056 1.277 -0.786
H 2.280 -0.476 -0.751
H 2.862 0.509 0.597
H 1.275 1.617 2.174
H 0.426 2.391 0.828
H -0.475 1.417 1.996
H 1.062 -2.091 0.813
H -1.269 1.384 -2.352
H -1.725 -1.698 -2.166
H -0.996 -2.518 -0.742
H -2.428 -1.154 0.786
H -3.208 -0.390 -0.648

Transition state (Å), 34.8 kcal/mol above it:
C 2.091 0.703 -0.148
C 0.793 0.411 0.600
C 0.485 1.531 1.599
S 0.810 -1.228 1.419
Si -0.619 0.081 -0.528
O -0.525 0.829 -1.970
C -1.173 -1.831 -0.802
C -2.181 -0.765 -0.217
H 2.045 1.661 -0.670
H 2.324 -0.078 -0.868
H 2.904 0.736 0.580
H 1.289 1.566 2.334
H 0.429 2.503 1.104
H -0.446 1.346 2.135
H -0.050 -1.720 -0.083
H -1.291 0.850 -2.545
H -1.192 -1.922 -1.887
H -1.284 -2.810 -0.343
H -2.433 -0.989 0.811
H -3.050 -0.567 -0.834

Product (Å), at -33.0 kcal/mol:
C 1.995 1.794 0.066
C 0.882 0.908 0.583
C 0.146 1.496 1.767
S 1.495 -0.888 0.940
Si 0.111 -0.332 -0.515
O 0.573 -0.249 -2.081
C -1.857 -2.338 -0.883
C -1.642 -0.917 -0.347
H 1.581 2.759 -0.235
H 2.497 1.353 -0.792
H 2.735 1.971 0.848
H 0.837 1.680 2.592
H -0.305 2.451 1.484
H -0.641 0.837 2.128
H -1.239 -3.059 -0.348
H 0.468 -1.023 -2.633
H -1.609 -2.407 -1.942
H -2.896 -2.643 -0.774
H -1.914 -0.870 0.709
H -2.290 -0.216 -0.877

Changing bonds at start, saddle and product (Å; atoms numbered as listed): S4–H15 1.34, 1.80, 3.72; Si5–C7 1.82, 2.01, 2.83; S4–Si5 3.00, 2.75, 2.08; C7–H15 3.15, 1.34, 1.09